Calculated reactions (gas phase, no zero-point energy; closed-shell steps only; ±0.6 kcal/mol)

**CCC(SC)C(=O)OC**

| product | barrier (kcal/mol) | kind |
|---|---|---|
| C=S.CC/C=C(\O)OC | 58 |  |
| CC/C(SC)=C(/O)OC | 74 | [1,3] hydrogen shift |
| CC[C@@H]1SC[C@]1(O)OC | 86 |  |
| CO[C@@]1(O)[C@@H](C)[C@@H]1SC | 92 |  |